Substituent effects on [R]CN=C with hydroxylamine (addition), calculated (gas phase, no zero-point energy; relative to separate molecules; closed-shell steps only; lowest routes found; from a machine-learned potential, ±0.6 kcal/mol)

R = carboxymethyl: C=NCCC(=O)O.NO → NOCNCCC(=O)O

| R | barrier (kcal/mol) | reaction energy (kcal/mol) |
|---|---|---|
| H | 38 | -17 |
| carboxymethyl | 38 | -17 |
| dimethylphosphino | 39 | -15 |
| fluoro | 41 | -17 |
| trifluoromethoxy | 42 | -16 |
| dimethylamino | 42 | -18 |
| cyano | 44 | -16 |
| phenyl | 45 | -16 |